Calculated reactions, lowest barriers found (gas phase, no zero-point energy; reactants and products apart; closed-shell steps only; machine-learned potential)

product, reaction energy, barrier (kcal/mol)

**C=CN1C=C1C(C)S**
C/C=N\C#CC(C)S	-40.8 ± 0.6	25.3 ± 2.1
C#C.CC(S)C1=NC1	2.2 ± 0.6	41.9 ± 0.6
C#C.C[C@H](S)[C@@H]1C=N1	5.2 ± 0.6	44.6 ± 0.6
C=C[C@H]1N=C1[C@H](C)S	-39.7 ± 0.6	45.9 ± 2.1

* * *

**CC(NO)=C1CC1**
C=C(C)/C(C)=N/O	-34.6 ± 0.5	39.3 ± 2.1
CC(=N)C1=CC1.O	-12.2 ± 0.5	50.7 ± 2.1

* * *

**CC(C)CSN.OC1=CN1CBr**
CC(C)C(C/C(O)=N/CBr)SN	-93.9 ± 0.8	5.3 ± 0.9
CC(C)[C@H](SN)[C@H]([C]O)NCBr	-34.7 ± 0.9	51.8 ± 0.9

* * *

**C#CC1=CCC1.S=C1SC=C1Cl**
S=C1S[C@H]2C=C=C3CC[C@H]3[C@@]12Cl	-32.1 ± 0.8	13.6 ± 0.9
S=C1S[C@H]2C=C=C3CC[C@@H]3[C@@]12Cl	-30.4 ± 0.8	16.0 ± 0.8
ClC1=C2SC=C(C3=CCC3)C1S2	-12.9 ± 0.9	25.6 ± 0.9

* * *

**CCN(O)C(C)SN(C)C=O**
C/C=N/C(C)SN(C)C=O.O	-28.3 ± 0.8	56.3 ± 0.8
CC/N=C(\C)SN(C)C=O.O	-28.3 ± 0.8	62.6 ± 0.8
C=C.CC(NO)SN(C)C=O	25.0 ± 0.8	73.7 ± 0.8
CCN(O)C(C)SNC.[C-]#[O+]	14.6 ± 0.8	82.1 ± 0.8

* * *

**C=CNC(=O)O.O=C(F)CO**
O=C(O)/N=C\CC(O)(F)CO	-2.9 ± 0.8	40.5 ± 0.8
CC(NC(=O)O)OCC(=O)F	-19.5 ± 0.8	44.2 ± 0.8
O=C(F)COCCNC(=O)O	-10.9 ± 0.8	61.5 ± 0.8
C=CN=C(O)O.O=C(F)CO	19.8 ± 0.8	61.7 ± 0.8
O=C(O)/N=C/COC(F)CO	14.6 ± 0.8	66.0 ± 0.8
O=C(O)/N=C\COC(F)CO	15.0 ± 0.8	71.4 ± 0.8